Isomers, calculated energies in kcal/mol (gas phase, no zero-point energy; best shapes found; ±0.6 kcal/mol)

C=CCNOCBS < CC1CN1OCBS < CC1C[NH+]1O/C=[BH-]\S
0, 4, 46

---

C=C/C=C\C=C\C < C=C(C)C=C=CC < CC#C/C=C/CC < C=CCC=C=CC < C#CC(C)CC=C < CC=C=CC1CC1
0, 12, 13, 20, 21, 25

---

C/C(=C\F)C(=O)CF < C[C@H]1C(=O)[C@@H](F)[C@@H]1F < C[C@H]1C(=O)[C@H](F)[C@@H]1F < CC(=C\F)/C(O)=C\F < C[C@]1(CF)C(=O)[C@@H]1F < C=C1[C@H](F)[C@@]1(O)CF
0, 4, 9, 13, 30, 39

---

CS/C(C)=N/C(C)C=N < CSC(C)/N=C/CC=N ≈ C=C(/N=C/C(C)N)SC < C=C(/N=C/CCN)SC < CS/C(C)=N/[C@H]1C[C@H]1N < CS/C(C)=[NH+]/[CH-]CC=N
0, 9, 9, 12, 13, 33

---

CC/C(=C(\S)C=O)C(C)F < CC/C(C(=S)CO)=C(\C)F < CCC(=C(\C)F)/C(S)=C\O < CC[C@]1([C@@H](C)F)S/C1=C/O
0, 5, 6, 15

---

CCC(=S)C(O)OC < CC/C(S)=C(\O)OC < CC[C@]1(S)O[C@H]1OC
0, 4, 15